Loss of nitrogen, calculated reaction energy and barrier (gas phase, electronic energies; products apart)

reaction energy, barrier in kJ/mol
CCN(C)P(C#CF)/N=N\C → CCN(C)P(C)C#CF.N#N: -242 ± 3, 131 ± 9
C/C(=N/N)C(C=O)(CN)N=N → C[C@@H]1N(N)[C@]1(C=O)CN.N#N: -163 ± 3, 147 ± 3
C/C(=N/N)C(C=O)(CN)N=N → CC(=N/N)/C(=C/O)CN.N#N: -242 ± 3, 38 ± 3
C/C(=N/N)C(C=O)(CN)N=N → C/C(NN)=C(\C=O)CN.N#N: -247 ± 3, 49 ± 3